Easiest reactions found, calculated (gas phase, electronic energies; closed-shell steps only; ±3 kJ/mol)

C=C(C)[C@H](C)[C@@](F)(NC)[SiH2]C

| product | reaction energy (kJ/mol) | barrier (kJ/mol) | kind |
|---|---|---|---|
| CN[C@]1(F)[C@@H](C)C(C)(C)[Si@@H]1C | -33 | 301 |  |
| C[SiH2][C@@]1(F)[C@@H](C)[C@@H](C)CN1C | -60 | 426 |  |